Computed reactions, easiest found (gas phase, electronic energies; relative to separate molecules; products apart, ions in contact; closed-shell steps only; from a machine-learned potential)

Start: COC/[O+]=C(\C)C1CN1
→ C=C(OC[OH+]C)C1CN1: reaction energy 24.5 ± 0.6 kcal/mol, barrier 37.3 ± 0.6 kcal/mol  ([1,5] hydrogen shift)
→ C/[O+]=C(\C)C1CN1.C=O: reaction energy 3.4 ± 0.6 kcal/mol, barrier 61.4 ± 0.6 kcal/mol  (loss of formaldehyde)
→ C=C([OH+]COC)C1CN1: reaction energy 33.1 ± 0.6 kcal/mol, barrier 74.9 ± 0.7 kcal/mol  ([1,3] hydrogen shift)

* * *

Start: CCN1CC1CS
→ CCN(C)C1CS1: reaction energy -8.2 ± 0.5 kcal/mol, barrier 62.2 ± 0.5 kcal/mol
→ CCNC/C=C\S: reaction energy -8.5 ± 0.5 kcal/mol, barrier 62.6 ± 0.5 kcal/mol
→ C/C=N/C(C)CS: reaction energy -20.2 ± 0.5 kcal/mol, barrier 66.3 ± 2.1 kcal/mol
→ C=C.SCC1CN1: reaction energy 22.5 ± 0.5 kcal/mol, barrier 74.7 ± 0.5 kcal/mol  (loss of ethylene)
→ C=S.CCN1CC1: reaction energy 30.1 ± 0.5 kcal/mol, barrier 93.0 ± 0.5 kcal/mol

* * *

Start: CC(C)ON.N=C=C1C=NC1
→ CC(C)ONC(=N)C1C=NC1: reaction energy -38.2 ± 0.8 kcal/mol, barrier 41.3 ± 0.8 kcal/mol  (addition)

* * *

Start: S=C=C1OC[SiH2]1
→ C=O.[SiH2]=C=C=S: reaction energy 17.7 ± 0.4 kcal/mol, barrier 39.1 ± 2.1 kcal/mol  (retro-[2+2] cycloaddition)
→ O=C1[SiH2]CC1=S: reaction energy -23.9 ± 0.4 kcal/mol, barrier 41.9 ± 2.0 kcal/mol  ([1,3] shift of a group)
→ S=CC1=[SiH]CO1: reaction energy 10.7 ± 0.4 kcal/mol, barrier 74.8 ± 0.4 kcal/mol  ([1,3] hydrogen shift)

* * *

Start: CC1(O)CCC(=O)C1(C)C
→ CC(=O)CCC(O)=C(C)C: reaction energy 13.9 ± 0.4 kcal/mol, barrier 46.3 ± 0.4 kcal/mol
→ C=C1CCC(=O)C1(C)C.O: reaction energy 16.2 ± 0.4 kcal/mol, barrier 67.8 ± 0.4 kcal/mol  (loss of water)
→ CC1=CCC(=O)C1(C)C.O: reaction energy 12.2 ± 0.4 kcal/mol, barrier 68.3 ± 0.4 kcal/mol  (loss of water)
→ CC1(O)CC=C(O)C1(C)C: reaction energy 12.2 ± 0.4 kcal/mol, barrier 77.0 ± 0.4 kcal/mol  ([1,3] hydrogen shift)
→ CCC(=O)C(C)(C)C(C)=O: reaction energy 5.5 ± 0.4 kcal/mol, barrier 84.6 ± 0.4 kcal/mol
→ C.CC1(C)C(=O)CCC1=O: reaction energy 9.6 ± 0.4 kcal/mol, barrier 87.5 ± 0.4 kcal/mol  (loss of methane)
→ C[C@H]1[C@@H](O)CC(=O)C1(C)C: reaction energy 3.1 ± 0.4 kcal/mol, barrier 96.5 ± 0.4 kcal/mol
→ CC1(C)[C@](C)(O)[C@@H]2C[C@@]21O: reaction energy 43.7 ± 0.4 kcal/mol, barrier 104.7 ± 2.0 kcal/mol

* * *

Start: COC(C)(O)CNO
→ CC(=O)CNO.CO: reaction energy 11.4 ± 0.6 kcal/mol, barrier 44.9 ± 0.6 kcal/mol  (loss of methanol)
→ COC(C)(O)C=N.O: reaction energy -26.0 ± 0.6 kcal/mol, barrier 61.1 ± 0.6 kcal/mol  (loss of water)
→ CO/C(C)=C\NO.O: reaction energy 18.9 ± 0.6 kcal/mol, barrier 67.2 ± 0.6 kcal/mol  (loss of water)
→ C.COC(=O)CNO: reaction energy -4.5 ± 0.6 kcal/mol, barrier 79.8 ± 0.6 kcal/mol  (loss of methane)
→ CNO.COC(C)=O: reaction energy -2.0 ± 0.6 kcal/mol, barrier 80.9 ± 0.6 kcal/mol

* * *

Start: C=C(C)C(=C)C(C)=O
→ CC(=O)C1=C(C)CC1: reaction energy 3.7 ± 0.3 kcal/mol, barrier 39.6 ± 0.3 kcal/mol  (ring closure (ring of 4))

* * *

Start: C[C@H]1C[C@](Br)(C(F)(Cl)Cl)N1C
→ C=C(/[N+](C)=C/C)C(F)(Cl)Cl.[Br-]: reaction energy 30.1 ± 0.8 kcal/mol, barrier 57.1 ± 0.8 kcal/mol  (loss of bromide)
→ C[C@H]1C[C@@](Cl)(Br)[C@@](F)(Cl)N1C: reaction energy -19.4 ± 0.8 kcal/mol, barrier 58.3 ± 0.8 kcal/mol
→ C/N=C(/CC(C)Br)C(F)(Cl)Cl: reaction energy -4.8 ± 0.8 kcal/mol, barrier 61.5 ± 0.8 kcal/mol
→ C/C=N/C.C=C(Br)C(F)(Cl)Cl: reaction energy 21.0 ± 0.8 kcal/mol, barrier 62.9 ± 2.1 kcal/mol  (retro-[2+2] cycloaddition)
→ C/C=N\C.C=C(Br)C(F)(Cl)Cl: reaction energy 24.6 ± 0.8 kcal/mol, barrier 65.7 ± 2.1 kcal/mol  (retro-[2+2] cycloaddition)
→ C/N=C(\Br)C(F)(Cl)Cl.C=CC: reaction energy 21.5 ± 0.8 kcal/mol, barrier 67.5 ± 2.1 kcal/mol  (retro-[2+2] cycloaddition)